Lowest calculated barriers found (gas phase, electronic energies; relative to separate molecules; products apart, ions in contact; closed-shell steps only; machine-learned potential)

# CC[C@H](C)[C@@H](C=O)[C@@H](C)S
1. CC=S.CCC(C)/C=C/O; reaction energy 29 ± 1 kcal/mol, Ea = 43 ± 1 kcal/mol

* * *

# C#CC(=O)C=C.CSC(=O)C=O
1. C=CC1=C=COC(C(=O)SC)O1; reaction energy 9 ± 1 kcal/mol, Ea = 30 ± 1 kcal/mol
2. C=CC1=C=COC(C=O)(SC)O1; reaction energy 21 ± 1 kcal/mol, Ea = 36 ± 1 kcal/mol
3. C#CC(=C=C)OC(O)C(=O)SC; reaction energy 11 ± 1 kcal/mol, Ea = 46 ± 1 kcal/mol

* * *

# CC(=O)OS.CCC1(S)NN1
1. C[C@H](C1(S)NN1)[C@@](C)(O)OS; reaction energy -1 ± 1 kcal/mol, Ea = 89 ± 1 kcal/mol

* * *

# C[C@H]1O[C@@H](O)[C@@H]2CO[C@]12Br
1. C[C@@H](O)[C@@]1(Br)OC[C@H]1C=O; reaction energy 6 ± 1 kcal/mol, Ea = 46 ± 1 kcal/mol
2. C[C@@H](OC=O)[C@]1(Br)CCO1; reaction energy -5 ± 1 kcal/mol, Ea = 87 ± 1 kcal/mol

* * *

# C=C(C)C1(O)CC(C)=CO1
1. C=C(C)C(=O)CC(C)C=O; reaction energy -5 ± 1 kcal/mol, Ea = 38 ± 1 kcal/mol
2. C=C(C)C(=O)C/C(C)=C\O; reaction energy -1 ± 1 kcal/mol, Ea = 42 ± 1 kcal/mol
3. CC1=C(O)CC(C)(C=O)C1; reaction energy -11 ± 1 kcal/mol, Ea = 44 ± 1 kcal/mol
4. C=C1C[C@]2(O)O[C@H]1C2(C)C; reaction energy 15 ± 1 kcal/mol, Ea = 65 ± 1 kcal/mol
5. C=C(C)C1CC(C)=C(O)O1; reaction energy 2 ± 1 kcal/mol, Ea = 67 ± 1 kcal/mol
6. CC1=C[C@]2(O)O[C@H]1C[C@H]2C; reaction energy -4 ± 1 kcal/mol, Ea = 72 ± 1 kcal/mol

* * *

# CC(=C=O)CC(C)C
1. C[C@H]1CC(=O)[C@H](C)C1; reaction energy -22 ± 1 kcal/mol, Ea = 64 ± 1 kcal/mol
2. CC1=C(O)CC(C)C1; reaction energy -13 ± 1 kcal/mol, Ea = 72 ± 1 kcal/mol
3. C/C=C\C(C)C.[C-]#[O+]; reaction energy 1 ± 1 kcal/mol, Ea = 85 ± 1 kcal/mol
4. CC1=C(O)C1C(C)C; reaction energy 38 ± 1 kcal/mol, Ea = 96 ± 1 kcal/mol

* * *

# C=C1COC(Br)C1=C
1. BrC1OCC2=C1CC2; reaction energy 21 ± 1 kcal/mol, Ea = 54 ± 1 kcal/mol
2. C=C1C=[O+]C=C1C.[Br-]; reaction energy 36 ± 2 kcal/mol, Ea = 91 ± 2 kcal/mol

* * *

# CCC(C)(P)C(O)=S
1. CCC(C)(P)C(=O)S; reaction energy -2 ± 1 kcal/mol, Ea = 29 ± 1 kcal/mol
2. CC[C@]1(C)P[C@]1(O)S; reaction energy 14 ± 1 kcal/mol, Ea = 48 ± 1 kcal/mol
3. CCC(C)P.O=C=S; reaction energy -8 ± 1 kcal/mol, Ea = 72 ± 1 kcal/mol

* * *

# C=C/C=[N+](\C)C(C)(C)C
1. C=C/C=[NH+]/C(C)(C)CC; reaction energy -3 ± 1 kcal/mol, Ea = 87 ± 1 kcal/mol
2. C.C=CC1[N+](=C)C1(C)C; reaction energy 45 ± 1 kcal/mol, Ea = 111 ± 2 kcal/mol

* * *

# O=C=N[C@H](O)[C@@H]1CCON1
1. N#CO.O=CC1CCON1; reaction energy 39 ± 1 kcal/mol, Ea = 44 ± 1 kcal/mol
2. N#CO.O/C=C1/CCON1; reaction energy 45 ± 1 kcal/mol, Ea = 53 ± 1 kcal/mol
3. N=C=O.O=CC1CCON1; reaction energy 15 ± 1 kcal/mol, Ea = 53 ± 1 kcal/mol
4. N=C=O.O/C=C1/CCON1; reaction energy 21 ± 1 kcal/mol, Ea = 56 ± 1 kcal/mol
5. O.O=C=N/C=C1\CCON1; reaction energy 17 ± 1 kcal/mol, Ea = 82 ± 1 kcal/mol

* * *

# C=C(N)C(=O)S
1. CC(=[NH2+])C(=O)[S-]; reaction energy 7 ± 1 kcal/mol, Ea = 30 ± 1 kcal/mol
2. C=C(N)C(O)=S; reaction energy 2 ± 1 kcal/mol, Ea = 31 ± 1 kcal/mol
3. N=C1CC1(O)S; reaction energy 43 ± 1 kcal/mol, Ea = 59 ± 1 kcal/mol
4. NC1=C(S)OC1; reaction energy 41 ± 1 kcal/mol, Ea = 64 ± 1 kcal/mol

* * *

# C/C=N/C1(Br)C=CNC1
1. BrC1=CC=NC1.CC=N; reaction energy 16 ± 1 kcal/mol, Ea = 53 ± 1 kcal/mol
2. CCN1[C@H]2C=NC[C@]21Br; reaction energy 18 ± 1 kcal/mol, Ea = 57 ± 1 kcal/mol
3. C/C=N/C1=CNC(Br)C1; reaction energy -2 ± 1 kcal/mol, Ea = 58 ± 1 kcal/mol
4. C=CNC1(Br)C=CNC1; reaction energy 5 ± 1 kcal/mol, Ea = 71 ± 1 kcal/mol